[4+2] cycloaddition, calculated (gas phase, electronic energies; relative to separate molecules; ±0.8 kcal/mol)

barrier, reaction energy in kcal/mol
C=N/C(O)=N\C.N=CC1(S)NO1 | CN1C(O)=NCN[C@@H]1[C@@]1(S)NO1 | 27.8 | -38.3
C1=NC2=C(CS2)O1.C=C(O)O | OC1(O)C[C@@]23CSC2=N[C@@H]1O3 | 20.9 | -30.4
C#CC1=CN1.NNC=C=O | NN[C@@H]1C(=O)C=C=C2N[C@@H]21 | 20.9 | -48.5
C=Nc1ccsn1.CC1=CSC1 | C=NC1=C[C@@H]2SN1[C@@]1(C)CS[C@@H]21 | 36.9 | 1.2
C=CC(=O)F.NCC1NC1=O | NC[C@@H]1N[C@@]12OCC=C(F)O2 | 32.3 | 1.1
C=C1CC1C#N.S=CC#CCl | N#C[C@@H]1C[C@]12CC(Cl)=C=CS2 | 17.3 | -40.1